Ring opening: 6 computed examples (gas phase, no zero-point energy; machine-learned potential, ±0.5 kcal/mol)

(barrier; kcal/mol)
CCC1(COC)CN1S | [CH2-]/[N+](S)=C(/CC)COC | 43.4
C/C(C(=O)Br)=C(\F)C1C=CC1 | C=C/C=C/C(F)=C(/C)C(=O)Br | 29.3
CC1CN=C1Br | C=N/C(Br)=C\C | 41.4
OC1=N[C@H](F)[C@H]1O | O/C=C(O)\N=C/F | 50.9
CSC1=C(Cl)C1C | C/C=C(/Cl)[C]SC | 20.9
CSC1=C(Cl)C1C | C/C=C(\[C]Cl)SC | 32.5